Calculated reactions, lowest barriers found (gas phase, no zero-point energy; relative to separate molecules; machine-learned potential, ±0.8 kcal/mol)

# C=C1CNN1O.NC#CON
* CC1(C(=C=N)ON)CNN1O, Ea = 23.2 kcal/mol   ΔE -45.2 kcal/mol  (addition)
* C=C1CNN1O/C(=C/N)ON, Ea = 37.5 kcal/mol   ΔE -48.2 kcal/mol  (addition)